CC/C=C/CCl with 9 partners: lowest computed barriers found (gas phase, electronic energies; relative to separate molecules; products in contact; closed-shell steps only)

| partner | products | barrier (kcal/mol) | reaction energy (kcal/mol) |
|---|---|---|---|
| ozone | CC[C@@H]1OOO[C@H]1CCl | 2.4 ± 1.0 | -58.7 ± 1.0 |
| hydrogen sulfide | CCC(S)CCCl | 49.1 ± 0.5 | -20.2 ± 0.5 |
| boron trifluoride | CC[C@@H](F)[C@@H](CCl)B(F)F | 30.6 ± 0.7 | 17.1 ± 0.7 |
| hydrazine | CC/C=C/C[NH2+]N.[Cl-] | 43.7 ± 0.6 | -13.3 ± 0.6 |
| hydroxyborane | CCCC(BO)CCl | 12.0 ± 0.6 | -31.9 ± 0.6 |
| hydrogen fluoride | CCC(F)CCCl | 43.6 ± 0.5 | -16.2 ± 0.5 |
| pyrrole | CC[C@@H]1[C@@H](CCl)[C@@H]2C=C[C@H]1N2 | 28.8 ± 0.8 | -3.1 ± 0.8 |
| cyclopentadiene | CC[C@@H]1[C@@H](CCl)[C@H]2C=C[C@@H]1C2 | 20.7 ± 0.8 | -28.9 ± 0.8 |
| vinyl alcohol | CCC(CC=O)CCCl | 29.5 ± 0.6 | -30.7 ± 0.6 |